Easiest reactions found, calculated (gas phase, electronic energies; reactants and products apart; closed-shell steps only)

From CC(C)C(=O)C(F)Cl
  CC(C)/C(O)=C(\F)Cl   barrier 70.3 ± 0.6 kcal/mol; energy change +11.1 ± 0.6 kcal/mol
  CC(C)=C(O)C(F)Cl   barrier 74.5 ± 0.6 kcal/mol; energy change +7.5 ± 0.6 kcal/mol
  C=CC.O=CC(F)Cl   barrier 80.3 ± 0.6 kcal/mol; energy change +32.1 ± 0.6 kcal/mol

From C=CC(=N)CN
  [NH-]C1=CC[NH2+]C1   barrier 42.0 ± 0.4 kcal/mol; energy change +37.5 ± 0.4 kcal/mol
  NCC1=CCN1   barrier 55.3 ± 0.4 kcal/mol; energy change +19.9 ± 0.4 kcal/mol
  C=CC1(N)CN1   barrier 58.0 ± 2.0 kcal/mol; energy change +15.8 ± 0.4 kcal/mol
  CC1NCC1=N   barrier 76.5 ± 0.4 kcal/mol; energy change +8.7 ± 0.4 kcal/mol
  C=CC=N.C=N   barrier 91.8 ± 2.0 kcal/mol; energy change +24.2 ± 0.4 kcal/mol
  C=C.N#CCN   barrier 106.6 ± 2.0 kcal/mol; energy change +10.4 ± 0.4 kcal/mol

From CC(=N)CO.P
  CC(N)(P)CO   barrier 37.6 ± 0.5 kcal/mol; energy change -14.0 ± 0.4 kcal/mol
  CC(CO)NP   barrier 59.2 ± 0.4 kcal/mol; energy change -18.0 ± 0.4 kcal/mol

From N=CCCC(=O)O
  NC1CCC(=O)O1   barrier 30.9 ± 0.5 kcal/mol; energy change -8.0 ± 0.5 kcal/mol
  NC1CC=C(O)O1   barrier 43.0 ± 0.5 kcal/mol; energy change +16.6 ± 0.5 kcal/mol
  OC1(O)CCC=N1   barrier 52.1 ± 0.5 kcal/mol; energy change +6.4 ± 0.5 kcal/mol
  OC1(O)CC=CN1   barrier 54.4 ± 0.5 kcal/mol; energy change +12.4 ± 0.5 kcal/mol
  O.O=C1CCC=N1   barrier 60.7 ± 0.5 kcal/mol; energy change +12.6 ± 0.5 kcal/mol
  N=CCC=C(O)O   barrier 75.2 ± 0.5 kcal/mol; energy change +26.9 ± 0.5 kcal/mol
  N=C1CCC(O)O1   barrier 83.2 ± 0.5 kcal/mol; energy change +4.3 ± 0.5 kcal/mol